Isomers by computed energy, kJ/mol (gas phase, no zero-point energy; best shapes found; from a machine-learned potential)

isomer,energy
Cc1ccnc(Br)c1O,0
Cc1cc[nH+]c(Br)c1[O-],73 ± 3
CC1=CCN=C(Br)C1=O,86 ± 3
C=C1C(=O)[C@H](Br)N2C[C@H]12,201 ± 3
CC1=C([O-])C(Br)=[N+]=CC1,237 ± 9
C[C@]12O[C@@]13C(Br)=NC[C@@H]23,388 ± 3

isomer,energy
O=CC1CC=NS1,0
S/N=C1\CC=CO1,45 ± 9
C1=C[C@H]2O[C@@H]1NS2,86 ± 9
S=NC1CC=CO1,147 ± 9
[S-]NC1C=CC=[O+]1,192 ± 9

isomer,energy
C=N[C@H]1CCB[C@H](CBr)C1,0
B[C@H]1C[C@@H](N=C)C[C@@H]1CBr,62 ± 3
BCCC(/C=C\CBr)N=C,112 ± 3
BCC/C(=C\CCBr)N=C,120 ± 3

isomer,energy
CN(CF)C(=O)C(=O)S,0
CN(CF)C(=O)C(O)=S,15 ± 3
C[NH+](CF)C(=O)C(=O)[S-],116 ± 3

isomer,energy
C=C[C@@]1(F)N=C[C@@H]1C(C)=O,0
C=C1N2C[C@H](C(C)=O)[C@@]12F,107 ± 3
C=C(O)[C@H]1CN2C(=C)[C@]12F,154 ± 3

isomer,energy
C[C@](N)(F)[C@@H]1C=COCC1=O,0
C#C[C@H](C(=O)CO)[C@@](C)(N)F,104 ± 3
C#C[C@H](/C(O)=C\O)[C@@](C)(N)F,140 ± 3

isomer,energy
CCC(O)(C#N)NC1=NC1,0
CCC(O)=C=NN1CC1=N,217 ± 3
C=C([NH-])N=[N+]=C=C(O)CC,301 ± 9

isomer,energy
COC[N+]#C/C=C/C(C)=O,0
CC(=O)CC1C#[N+]COC1,24 ± 3
C/C(O)=C/C1C#[N+]COC1,44 ± 3
COC[N+]#CC=C=C(C)O,83 ± 3
C=C1OC1CC#[N+]COC,144 ± 3

isomer,energy
BOC1CO1,0
[BH3-]/[O+]=C\C=O,133 ± 1
[BH3-][O+]=C=CO,406 ± 9

isomer,energy
N[C@]1(C=O)O[C@H](CCCl)CS1,0
N/C(=C/O)SCC(=O)CCCl,32 ± 3
N=C(C=O)SCC(O)CCCl,34 ± 3
N=C(C=O)OC(CS)CCCl,41 ± 3
N/C(=C/O)OC(C=S)CCCl,131 ± 3